Computed activation energies (gas phase, electronic energies; relative to separate molecules; closed-shell steps only; machine-learned potential)

reaction, barrier (eV)
NC1=C(N)CCC1>>N=C1CCC[C-]1[NH3+]  1.69 ± 0.02
NC1=C(N)CCC1>>NC1=CCC=C1N.[H][H]  2.86 ± 0.02
NC1=C(N)CCC1>>N=C1CCCC1N  3.05 ± 0.02
NC1=C(N)CCC1>>N=C1CCCC1=N.[H][H]  3.14 ± 0.02
FC1=C2NC(Cl)=NOC2CC1>>FC1=C2[N-]C(Cl)=N[OH+]C2CC1  2.65 ± 0.03
FC1=C2NC(Cl)=NOC2CC1>>O=N[C@]1(Cl)NC2=CCC[C@@]21F  3.07 ± 0.04
FC1=C2NC(Cl)=NOC2CC1>>Cl.FC1=C2N=C=NOC2CC1  3.30 ± 0.03
FC1=C2NC(Cl)=NOC2CC1>>O=NC(Cl)NC1=C(F)CC=C1  5.03 ± 0.03
FC1=C2NC(Cl)=NOC2CC1>>O=N/C(Cl)=N\C1=C(F)CCC1  5.29 ± 0.10
N=C1CO/C(=C/S)C(S)C1>>N=C1CC=C(C=S)OC1.S  1.49 ± 0.03
N=C1CO/C(=C/S)C(S)C1>>N=C1CO[C@]2(CS)S[C@@H]2C1  1.86 ± 0.03
N=C1CO/C(=C/S)C(S)C1>>C=C1C[C@H](S)C(=O)[C@@H](S)N1  2.05 ± 0.03
N=C1CO/C(=C/S)C(S)C1>>N=C1CO[C@H](C=S)[C@@H](S)C1  2.15 ± 0.03
N=C1CO/C(=C/S)C(S)C1>>N=C1C=C/C(=C\S)OC1.S  2.61 ± 0.09
CC1=CCCSN1>>CC(=N)CCC=S  2.71 ± 0.02
OC1COC=CCO1>>O=CCO/C=C\CO  2.04 ± 0.01
OC1COC=CCO1>>C1C[C@H]2OC[C@@H](O1)O2  2.44 ± 0.01
OC1COC=CCO1>>C=CCOCC(=O)O  2.48 ± 0.02
OC1COC=CCO1>>C=C(O)OCCC=O  2.60 ± 0.01
OC1COC=CCO1>>C=CC(O)OCC=O  2.79 ± 0.01
OC1COC=CCO1>>C1OC[C@H]2OC[C@@H]1O2  3.15 ± 0.01
OC1COC=CCO1>>O/C=C/O/C=C\CO  3.26 ± 0.02
OC1COC=CCO1>>C=C(O)OC/C=C\O  3.49 ± 0.01
OC1COC=CCO1>>CO/C=C\COC=O  3.87 ± 0.01
C/C=C/C1C=C1.C=CNONC>>C/C=C/[C@H]1C[C@@H]1C/C=N/ONC  0.65 ± 0.04
C/C=C/C1C=C1.C=CNONC>>C=C[C@H](C1C=C1)[C@@H](C)NONC  1.67 ± 0.04
CO[C@H]1CN=C[C@](N)(NO)C1>>COC1CN=CC(=N)C1.NO  2.80 ± 0.03
CO[C@H]1CN=C[C@](N)(NO)C1>>CO[C@H]1CN=C[C@](N)(O)NC1  3.20 ± 0.03
CO[C@H]1CN=C[C@](N)(NO)C1>>C=NCC(CC(=N)NO)OC  3.86 ± 0.03
OO[SiH2-](Cl)CF>>OO[SiH2]CF.[Cl-]  0.95 ± 0.02
OO[SiH2-](Cl)CF>>CF.Cl[SiH2-]1OO1  1.57 ± 0.02
OO[SiH2-](Cl)CF>>FC[SiH-]1(Cl)OO1.[H][H]  1.60 ± 0.02
OO[SiH2-](Cl)CF>>C[SiH-](F)(Cl)OO  1.87 ± 0.02
OO[SiH2-](Cl)CF>>OOC[SiH2-](F)Cl  2.24 ± 0.02